Calculated reactions, lowest barriers found (gas phase, electronic energies; reactants and products apart; machine-learned potential)

Reactant: CC1=NC1(O)S.N=c1oocc1Br
Product: C[C@]1(/N=c2\oocc2Br)N[C@]1(O)S
Barrier: 35.3 ± 0.9 kcal/mol
Reaction energy: -22.0 ± 0.9 kcal/mol

Reactant: CC(F)SC(C)(C)CBr
Product: C=CSC(C)(C)CBr.F
Barrier: 54.0 ± 0.6 kcal/mol
Reaction energy: 15.5 ± 0.6 kcal/mol

Reactant: CC(F)SC(C)(C)CBr
Product: C=C(C)CBr.CC(F)S
Barrier: 67.9 ± 0.6 kcal/mol
Reaction energy: 24.1 ± 0.6 kcal/mol

Reactant: CC(F)SC(C)(C)CBr
Product: CC(C)=CBr.CC(F)S
Barrier: 71.8 ± 2.1 kcal/mol
Reaction energy: 23.8 ± 0.6 kcal/mol